Isomers by computed energy, kcal/mol (gas phase, electronic energies; best shapes found; ±0.6 kcal/mol)

CC1=CN=C(C)NC1 < CC1=NCC(C)C=N1 < CC1=NC=CCN1C < CC1=N[C@H]2[C@@H](C)[C@H]2N1 < C=N/C(C)=N\C=C/C
0, 4, 9, 13, 26